Computed reactions and barriers (gas phase, no zero-point energy; products apart; closed-shell steps only; machine-learned potential)

CC/C(SC)=C(/O)[CH:1]1[CH2:2][O:3]1 → CC/C(SC)=C(/O)[C:1]([CH3:2])=[O:3] (rearrangement): broken C1-H4, C2-O3; formed C2-H4; barrier 67.6 ± 2.2 kcal/mol; ΔE -30.3 ± 0.7 kcal/mol

CS/C(=C(\O)[CH:2]1C[O:3]1)[CH2:1]C → CSC(/C(O)=[CH:2]/C[OH:3])=[CH:1]/C (rearrangement): broken C1-H4, C2-O3; formed O3-H4; barrier 67.6 ± 0.8 kcal/mol; ΔE -13.3 ± 0.7 kcal/mol

CS/C(=C(\O)[CH:2]1O[CH2:3]1)[CH2:1]C → CSC(/C(O)=[CH:2]/O[CH3:3])=[CH:1]/C (rearrangement): broken C1-H4, C2-C3; formed C3-H4; barrier 84.1 ± 0.7 kcal/mol; ΔE -3.0 ± 0.7 kcal/mol

CC/C(SC)=[C:1](/[OH:2])[CH:3]1CO1 → C1O[CH2:3]1.CCC(SC)=[C:1]=[O:2] (fragmentation): broken C1-C3, O2-H4; formed C3-H4; barrier 90.7 ± 0.7 kcal/mol; ΔE 21.5 ± 0.7 kcal/mol

---

C[SiH2]CO/C(=[N:1]\C)[OH:2] → C[SiH2]COC([NH:1]C)=[O:2] ([1,3] hydrogen shift): broken O2-H3; formed N1-H3; barrier 38.6 ± 0.6 kcal/mol; ΔE -21.5 ± 0.6 kcal/mol

C[SiH2][CH2:3][O:2]/C(O)=N\[CH3:1] → C[SiH2][CH3:3].OC(N=[CH2:1])=[O:2] (fragmentation): broken C1-H4, O2-C3; formed C3-H4; barrier 63.3 ± 0.6 kcal/mol; ΔE -5.2 ± 0.6 kcal/mol